Isomers by computed energy, kcal/mol (gas phase, electronic energies; best shapes found; ±0.7 kcal/mol)

COP(C)(=O)OCS(C)=O  0.0
[CH2-][S+](O)COP(C)(=O)OC  24.9
COP(C)(=O)O[CH-][S+](C)O  29.2
C=P(O)(OC)OCS(C)=O  34.0
[CH2-][S+]1COP(C)(O)(OC)O1  37.3
COP1(C)(O)OC1S(C)=O  45.1
COP12(C)OC[SH](CO1)O2  63.1

CC#CCP(=O)(OC)OC  0.0
COP1(OC)=CC=C(C)O1  17.6
COP(=O)(OC)C1C=C1C  20.2
CC#CC=P(O)(OC)OC  34.6
CO[P+]1(O)C[C-]=C(C)CO1  47.6
CC#CCP1(O)(OC)CO1  49.2
C=C=C1CP1(O)(OC)OC  64.0

COP(=O)(CC(C)C)OC  0.0
COP(O)(=CC(C)C)OC  44.8
COP1(O)(OC)CC(C)C1  47.7
COP1(O)(CC(C)C)CO1  49.0
CO[PH]1(OC)CC(C)CO1  49.1
COP1(O)(OC)CC1(C)C  61.7

C=C(C)OCC(C)OC=O  0.0
C/C=C/OCC(C)OC=O  4.2
CC(COC1CC1)OC=O  15.4

C[C@]12CC[C@H](CS1)C2  0.0
C=C1CC(CC)CS1  12.5
CC1=CC(CS)CC1  13.8
C[C@H]1CC[C@H](C=S)C1  17.1
CSC1(C)CC=CC1  17.4
C=C1CCC(CS)C1  17.8

N[C@H]1CNC(=O)C[C@@H]1Br  0.0
N[C@H]1CN=C(O)C[C@@H]1Br  9.5
C[C@H](Br)[C@@H](N)CN=C=O  11.0
N=CCNC(=O)CCBr  13.5
C=C(N)C(Br)CC(=N)O  21.4
N[C@H]1C[NH2+]C([O-])=C[C@@H]1Br  39.9
[NH3+]C1CNC(=O)C[C-]1Br  63.6
N[C-]1C[NH2+]C(=O)CC1Br  86.2